Reactions found by calculation (gas phase, no zero-point energy; relative to separate molecules; machine-learned potential, ±0.9 kcal/mol)

CO[CH2:4]C(O)=[CH2:3].NC1([N:2]=[CH2:1])CO1>>CO/[CH:4]=C(/O)[CH2:3][CH2:1][NH:2]C1(N)CO1
broken C4–H5; formed C1–C3, N2–H5
activation energy 33.0 kcal/mol, reaction energy -17.4 kcal/mol

C=NC1(N)O[CH2:1]1.COCC(=[CH2:2])[OH:3]>>C=N[C@@]1(N)O[C@@H:1]1[CH2:2][C-](COC)[OH2+:3]
broken C1–H4; formed C1–C2, H4–O3
activation energy 93.2 kcal/mol, reaction energy 50.5 kcal/mol